Computed barriers and reaction energies (gas phase, electronic energies; products apart; machine-learned potential)

reactant: [N-]=[N+:4]=[N:3][C:2](=O)[CH2:1]/C=C\CC(F)(F)F
product: N#[N:4].O=[C:2]=[N:3][CH2:1]/C=C\CC(F)(F)F
bonds: broken C1–C2, N3–N4; formed C1–N3
reaction energy: -2.25 ± 0.04 eV
barrier: 1.15 ± 0.04 eV

reactant: O=C(C/[CH:1]=[CH:2]\CC(F)(F)F)[N:3]=[N+]=[N-:4]
product: O=C1C[C@@H:1]2[C@H:2](CC(F)(F)F)[N:4]=N[N:3]12
bonds: formed C1–N3, C2–N4
reaction energy: 0.30 ± 0.04 eV
barrier: 1.84 ± 0.04 eV

reactant: O=C(C/[CH:1]=[CH:2]\CC(F)(F)F)N=[N+]=[N-:3]
product: O=C1C[C@H:1]2[C@@H:2](CC(F)(F)F)[N:3]2N=N1
bonds: formed C1–N3, C2–N3
reaction energy: 1.15 ± 0.04 eV
barrier: 2.36 ± 0.04 eV

reactant: C#C[CH2:1]/C=C\C[P:2](C)(C)=[O:3]
product: C#C[CH:1]1C=CC[P:2]1(C)(C)[OH:3]
bonds: broken C1–H4; formed C1–P2, O3–H4
reaction energy: 1.33 ± 0.03 eV
barrier: 2.09 ± 0.03 eV

reactant: C#CC/C=C\CP(C)([CH3:1])=[O:2]
product: C#CC/C=C\CP(C)(=[CH2:1])[OH:2]
bonds: broken C1–H3; formed O2–H3
reaction energy: 1.59 ± 0.03 eV
barrier: 2.49 ± 0.03 eV

reactant: C#CC/[CH:2]=C\[CH2:1][P:3](C)(=O)[CH3:4]
product: C#CC[CH2:2]C=[CH2:1].C[P+:3]([O-])=[CH2:4]
bonds: broken C1–P3, C4–H5; formed C2–H5
reaction energy: 2.00 ± 0.03 eV
barrier: 2.70 ± 0.03 eV

reactant: CP(C)(=O)[CH2:1]/C=C\C[C:2]#[CH:3]
product: CP(C)(=O)[CH:1]1C=CC[C:2]1=[CH2:3]
bonds: broken C1–H4; formed C1–C2, C3–H4
reaction energy: -1.37 ± 0.03 eV
barrier: 3.35 ± 0.09 eV